CCOCOC with 7 partners: lowest calculated barriers found (gas phase, no zero-point energy; reactants and products apart; closed-shell steps only)

| partner | products | barrier (kcal/mol) | reaction energy (kcal/mol) |
|---|---|---|---|
| formonitrile oxide | CCOC[O+](C)/C=N\[O-] | 33.0 ± 0.6 | 32.3 ± 0.6 |
| dimethylborane | CCOCOCB(C)C.[H][H] | 35.6 ± 0.6 | 3.9 ± 0.6 |
| hydroxyborane | COCOCCBO.[H][H] | 48.3 ± 0.6 | 6.7 ± 0.6 |
| nitrone | COCOCCCN(C)O | 51.0 ± 0.7 | -18.3 ± 0.7 |
| 1,3-butadiene | C/C=C\CC(C)OCOC | 53.5 ± 2.0 | -23.4 ± 0.4 |
| boron trifluoride | COCOCCB(F)F.F | 62.5 ± 0.7 | 33.5 ± 0.7 |
| hydrogen peroxide | CCOCO.COO | 75.2 ± 0.3 | -2.9 ± 0.3 |